[R]C=CC#N with hydrogen bromide (addition): computed barriers for 8 substituents R (gas phase, electronic energies; relative to separate molecules; lowest routes found; ±0.6 kcal/mol)

R = fluoro: Br.N#C/C=C\F → N=C(Br)/C=C\F

R,barrier / kcal/mol,reaction energy / kcal/mol
acetamido,14.4,-3.1
carbamoyl,25.7,-4.5
2-oxopropyl,26.5,-4.1
fluoromethyl,28.9,-5.8
H,30.2,-6.7
fluoro,32.2,-4.0
nitro,33.3,-5.2
cyano,34.0,-5.7